Loss of propene, calculated (electronic energies, gas phase; products apart; closed-shell steps only; from a machine-learned potential)

(barrier, reaction energy; kcal/mol)
CC(C)OC(C)(CO)CF>>C=CC.CC(O)(CO)CF  67.0 ± 0.7  14.8 ± 0.7
CC(C)OC#CNN>>C=CC.NNC=C=O  31.7 ± 0.6  -8.8 ± 0.6
C=C=C(C(C)C)C(N)N>>C=CC.CC#CC(N)N  59.6 ± 0.6  24.1 ± 0.6
CO/C(C)=C/N(O)C(C)C>>C=CC.COC(C)/C=N/O  59.2 ± 0.8  13.2 ± 0.7
C=CC(CCC)/N=C/Cl>>C/C=C/N=C/Cl.C=CC  57.0 ± 0.6  19.7 ± 0.6
CO/C(C)=C/N(O)C(C)C>>C=CC.CO/C(C)=C/NO  76.6 ± 0.7  23.8 ± 0.7
C=CCC(N)C(C)=O>>C=CC.CC(=O)C=N  47.4 ± 0.6  19.9 ± 0.6
C=CCC(C)(F)CN=C>>C=CC.C=NCC(=C)F  66.3 ± 0.6  28.5 ± 0.6
CC(C)C[C@@H](C)C[C@H](O)P>>C=CC.CC(C)CC(O)P  93.5 ± 2.1  22.9 ± 0.7
CC(C)OC#CNN>>C=CC.NNC#CO  61.1 ± 0.6  20.7 ± 0.6